Easiest reactions found, calculated (gas phase, electronic energies; products apart; closed-shell steps only; machine-learned potential, ±3 kJ/mol)

reaction, barrier, reaction energy (kJ/mol)
CO/C=C(/C)C(C)[SiH2]C>>C/C=C(/C)C(OC)[SiH2]C  226  18
CO/C=C(/C)C(C)[SiH2]C>>C/C=C(/C)COC.C=[SiH2]  266  229
CO/C=C(/C)C(C)[SiH2]C>>C.CC1=CO[Si@@H](C)[C@@H]1C  310  -162
CC(=O)C1CP1>>C=P/C=C(/C)O  230  37
CC(=O)C1CP1>>C/C(O)=C1\CP1  279  82
CC(=O)C1CP1>>C=C(O)C1CP1  288  59
CCC12CC=CC1=NCO2>>C=NC1=CC=CC1(O)CC  294  56
CCC12CC=CC1=NCO2>>CCC12CC=C[C-]1[NH+]=CO2  298  156
CCC12CC=CC1=NCO2>>CCC12CC=C=C1NCO2  386  228
CCC(C)(O)/C(=C/N)C(F)=S>>CCC(C)(O)C(=C=S)C=N.F  134  102
CCC(C)(O)/C(=C/N)C(F)=S>>C/C=C(C)\C(=C\N)C(F)=S.O  300  50
CCC(C)(O)/C(=C/N)C(F)=S>>C/C(O)=C(\CN)C(F)=S.C=C  312  119
CCC(C)(O)/C(=C/N)C(F)=S>>CCC(C)=O.N/C=C\C(F)=S  337  51